Calculated start, saddle point and product (electronic energies, gas phase; ±0.6 kcal/mol)

CC/C(F)=C(/Cl)OC#N → C/C=C(\F)C(=O)Cl.[C-]#[NH+]

Reactant (Å):
C 2.00 -0.06 0.86
C 0.51 -0.43 0.83
C 0.01 -0.59 -0.56
F 0.58 -1.59 -1.24
C -0.90 0.15 -1.19
Cl -1.42 -0.09 -2.79
O -1.42 1.27 -0.53
C -2.72 1.28 -0.43
N -3.87 1.35 -0.31
H 2.59 -0.81 0.34
H 2.16 0.90 0.37
H 2.34 0.01 1.88
H -0.08 0.33 1.33
H 0.35 -1.38 1.35

Transition state (Å), 52.3 kcal/mol above it:
C 1.34 -0.88 1.23
C 0.49 0.10 0.48
C 0.32 0.00 -0.90
F 0.91 -1.01 -1.54
C -0.51 0.82 -1.64
Cl -0.74 0.57 -3.31
O -1.33 1.70 -1.06
C -2.25 1.10 -0.14
N -2.12 0.28 0.75
H 1.22 -1.88 0.84
H 2.40 -0.61 1.14
H 1.09 -0.88 2.29
H 0.38 1.10 0.89
H -1.07 -0.08 0.88

Product (Å), at -4.0 kcal/mol:
C 1.52 -0.24 1.53
C 0.98 0.62 0.45
C 0.39 0.17 -0.66
F 0.22 -1.14 -0.89
C -0.13 1.08 -1.71
Cl -0.97 0.25 -3.02
O -0.01 2.27 -1.69
C -3.32 -0.48 0.67
N -2.61 -1.05 -0.06
H 1.37 -1.30 1.33
H 2.58 -0.05 1.66
H 1.03 0.00 2.48
H 1.05 1.69 0.53
H -1.97 -1.49 -0.68

Bond lengths, start to saddle to product (Å; atoms in order): C2-H14 1.09, 1.62, 3.80; O7-C8 1.30, 1.44, 4.91; N9-H14 5.29, 1.12, 1.00